Computed activation energies (electronic energies, gas phase; relative to separate molecules; closed-shell steps only)

reaction, barrier (kJ/mol)
N=CC(O)C1=CNOC1 >> N=C[C@H](C=O)[C@H](O)C=N  182 ± 9
N=CC(O)C1=CNOC1 >> C#N.O/C=C1\CNOC1  224 ± 3
N=CC(O)C1=CNOC1 >> C1=CNOC1.N=CC=O  282 ± 3
N=CC(O)C1=CNOC1 >> N=CC(O)C1=C[NH2+]O[CH-]1  302 ± 3
CCCCN(C)C=N >> C#N.CCCCNC  274 ± 2
CCCCN(C)C=N >> C=CCC.CNC=N  368 ± 2
CCCCN(C)C=N >> C[C@H]1CCN(C)[C@H]1N  371 ± 2
CC/C=C1/CC=C(Br)O1 >> CC/C=C1/CC1C(=O)Br  249 ± 3
CC/C=C1/CC=C(Br)O1 >> CC/C=C\C=C/C(=O)Br  286 ± 3
CC/C=C1/CC=C(Br)O1 >> C/C=C/[C@]12C[C@H]1[C@@H](Br)O2  323 ± 3
O=C=C=C=S.ON1C=CN1 >> O=C(C#C[S-])C1C=[NH+]N1O  73 ± 3
O=C=C=C=S.ON1C=CN1 >> O=C(C#CS)ON1C=CN1  193 ± 3
C[C@H]1C[C@@]1(F)[C@H](C)O >> C/C=C(/CF)C(C)O  243 ± 3
C[C@H]1C[C@@]1(F)[C@H](C)O >> C/C(O)=C1/CC1C.F  298 ± 2
C[C@H]1C[C@@]1(F)[C@H](C)O >> C=C[C@]1(F)C[C@@H]1C.O  299 ± 2
C[C@H]1C[C@@]1(F)[C@H](C)O >> CC1=C(C(C)O)C1.F  300 ± 2
C[C@H]1C[C@@]1(F)[C@H](C)O >> C[C@H]1C=C1[C@H](C)O.F  304 ± 2
C[C@H]1C[C@@]1(F)[C@H](C)O >> CCC/C(F)=C(\C)O  311 ± 9
CC(Cl)COO.OCC12[CH-][S+]1O2 >> C[C@H](Cl)COO[C@]1(CO)CSO1  153 ± 4
C=C(C#CC)CC(=C)OC >> CC#C[C@]12CC[C@@]1(OC)C2  292 ± 9
C=C(C#CC)CC(=C)OC >> C=C=C=C(C)CC(=C)OC  315 ± 2
C=C(C#CC)CC(=C)OC >> COC12CCC(=C=C1C)C2  332 ± 9
O=C1C=C(Cl)CC1C#CCl >> ClC1=Cc2oc(Cl)cc2C1  270 ± 3
O=C1C=C(Cl)CC1C#CCl >> ClC1=C=C2CC(Cl)=CC2O1  299 ± 3
O=C1C=C(Cl)CC1C#CCl >> OC1=C(C#CCl)CC(Cl)=C1  302 ± 3
O=C1C=C(Cl)CC1C#CCl >> C=C(Cl)C1C(=O)C=C=C1Cl  309 ± 3